Calculated reactions, lowest barriers found (electronic energies, gas phase; products apart; closed-shell steps only)

**C=C(C)CSCN(C)C**
→ C=C(C)C.CN(C)C=S: Ea = 44.4 ± 0.6 kcal/mol, ΔE 2.4 ± 0.6 kcal/mol
→ CN(C)C1SCC1(C)C: Ea = 93.0 ± 0.6 kcal/mol, ΔE -3.6 ± 0.6 kcal/mol
→ CC1CCN(C)CSC1: Ea = 98.6 ± 0.7 kcal/mol, ΔE -12.5 ± 0.6 kcal/mol
→ C.C#CCSCN(C)C: Ea = 126.6 ± 0.6 kcal/mol, ΔE 38.6 ± 0.6 kcal/mol  (loss of methane)
**CC(=O)OCSCN**
→ C=N.CC(=O)OCS: Ea = 51.1 ± 0.6 kcal/mol, ΔE 20.1 ± 0.6 kcal/mol
→ C=C(O)OCSCN: Ea = 74.7 ± 0.6 kcal/mol, ΔE 27.3 ± 0.6 kcal/mol  ([1,3] hydrogen shift)
→ C=C=O.NCSCO: Ea = 76.0 ± 0.6 kcal/mol, ΔE 39.6 ± 0.6 kcal/mol  (loss of ketene)
**CC#CCSCCOC**
→ C=CSCC#CC.CO: Ea = 66.0 ± 0.6 kcal/mol, ΔE 15.5 ± 0.6 kcal/mol  (loss of methanol)
→ C=C=C(C)COC.C=S: Ea = 97.5 ± 0.7 kcal/mol, ΔE 25.2 ± 0.7 kcal/mol
**O=C(O)CSCC(F)F**
→ O=C([O-])C[SH+]CC(F)F: Ea = 50.5 ± 0.6 kcal/mol, ΔE 50.0 ± 0.6 kcal/mol  ([1,4] hydrogen shift)
→ C=C(O)O.FC(F)C=S: Ea = 56.6 ± 0.6 kcal/mol, ΔE 50.6 ± 0.6 kcal/mol
→ F.O=C(O)CS/C=C/F: Ea = 66.0 ± 0.6 kcal/mol, ΔE 22.3 ± 0.6 kcal/mol  (loss of hydrogen fluoride)
→ OC(O)=CSCC(F)F: Ea = 68.9 ± 0.6 kcal/mol, ΔE 19.0 ± 0.6 kcal/mol  ([1,3] hydrogen shift)
→ CSCC(F)F.O=C=O: Ea = 74.8 ± 0.6 kcal/mol, ΔE -6.7 ± 0.6 kcal/mol  (loss of carbon dioxide)
→ O.O=C=CSCC(F)F: Ea = 78.3 ± 0.6 kcal/mol, ΔE 35.8 ± 0.6 kcal/mol  (loss of water)
→ O[C@@]1(F)CSC[C@H](F)O1: Ea = 80.9 ± 0.6 kcal/mol, ΔE 5.1 ± 0.6 kcal/mol
**COCCSCS**
→ C=S.COCCS: Ea = 42.7 ± 0.5 kcal/mol, ΔE 25.8 ± 0.5 kcal/mol
→ C=COC.SCS: Ea = 73.9 ± 0.5 kcal/mol, ΔE 20.6 ± 0.5 kcal/mol
**C#CCCSCc1ccc(C#N)cc1**
→ N#CC1=CCC2(C=C=CCSC2)C=C1: Ea = 68.4 ± 1.0 kcal/mol, ΔE 25.4 ± 1.0 kcal/mol
**CC(=O)OCSCC(C)C**
→ C=C(C)C.CC(=O)OCS: Ea = 71.4 ± 0.8 kcal/mol, ΔE 19.6 ± 0.7 kcal/mol
→ C=C(O)OCSCC(C)C: Ea = 74.9 ± 0.7 kcal/mol, ΔE 25.9 ± 0.7 kcal/mol  ([1,3] hydrogen shift)
→ C=C=O.CC(C)CSCO: Ea = 76.9 ± 0.7 kcal/mol, ΔE 37.8 ± 0.7 kcal/mol  (loss of ketene)
→ C=S.CC(=O)OCC(C)C: Ea = 83.9 ± 0.7 kcal/mol, ΔE 24.1 ± 0.7 kcal/mol
→ CC(=O)CC(C)CSCO: Ea = 84.1 ± 0.7 kcal/mol, ΔE 10.8 ± 0.7 kcal/mol
**CC(=O)CSCF**
→ C=C(C)O.FC=S: Ea = 49.4 ± 0.5 kcal/mol, ΔE 27.4 ± 0.5 kcal/mol
→ C/C(O)=C\SCF: Ea = 65.1 ± 0.5 kcal/mol, ΔE 9.5 ± 0.5 kcal/mol  ([1,3] hydrogen shift)
→ F.O=C1CCSC1: Ea = 68.4 ± 0.5 kcal/mol, ΔE -5.8 ± 0.5 kcal/mol  (loss of hydrogen fluoride)
→ C/C(O)=C/SCF: Ea = 69.1 ± 0.5 kcal/mol, ΔE 5.7 ± 0.5 kcal/mol  ([1,3] hydrogen shift)
→ C=C(O)CSCF: Ea = 70.2 ± 0.5 kcal/mol, ΔE 11.9 ± 0.5 kcal/mol  ([1,3] hydrogen shift)